Loss of ethane: 7 computed examples (electronic energies, gas phase; products apart; closed-shell steps only)

reaction energy, barrier in kJ/mol
- CCC1(O)CCCN=C=C1C → CC.CC1=C=NCCCC1=O: 14 ± 3, 347 ± 3
- CCC(O)(O)CSC → CC.CSCC(=O)O: 10 ± 2, 352 ± 2
- CC[C@H](P)[C@@H](C)Br → CC.CC(Br)C=P: 88 ± 2, 361 ± 9
- CCC(O)CNN → CC.NNCC=O: 56 ± 2, 375 ± 2
- C#C[C@](C)(O)[C@@](C)(O)CC → C#CC(C)(O)C(C)=O.CC: 39 ± 2, 377 ± 2
- CCC(=N)COC → CC.COCC#N: 42 ± 2, 430 ± 2
- C=COCCC(CC)CC → C=COCC/C=C\C.CC: 88 ± 2, 498 ± 2